Calculated reactions (electronic energies, gas phase; products apart; closed-shell steps only; from a machine-learned potential, ±0.5 kcal/mol)

ClCC[CH2:1][CH2:2][Br:3] → ClCC[CH:1]=[CH2:2].[BrH:3] (loss of hydrogen bromide): broken C1–H4, C2–Br3; formed Br3–H4; energy change 22 kcal/mol, barrier 60 kcal/mol

BrCC[CH2:1][CH2:2][Cl:3] → BrCC[CH:1]=[CH2:2].[ClH:3] (loss of hydrogen chloride): broken C1–H4, C2–Cl3; formed Cl3–H4; energy change 20 kcal/mol, barrier 62 kcal/mol

ClCC[CH2:2][CH2:1][Br:3] → ClCC[CH:2]([CH3:1])[Br:3] (rearrangement): broken C1–Br3, C2–H4; formed C1–H4, C2–Br3; energy change -3 kcal/mol, barrier 69 kcal/mol

BrC[CH2:1]C[CH2:2][Cl:3] → BrC[CH:1]1C[CH2:2]1.[ClH:3] (loss of hydrogen chloride): broken C1–H4, C2–Cl3; formed C1–C2, Cl3–H4; energy change 25 kcal/mol, barrier 77 kcal/mol

Br[CH2:1]CC[CH2:2][Cl:3] → Br[CH:1]1CC[CH2:2]1.[ClH:3] (loss of hydrogen chloride): broken C1–H4, C2–Cl3; formed C1–C2, Cl3–H4; energy change 22 kcal/mol, barrier 88 kcal/mol